Lowest calculated barriers found (gas phase, no zero-point energy; relative to separate molecules; closed-shell steps only)

CC/C=C\ON.O=C=CC(O)Cl

| product | barrier (kcal/mol) | reaction energy (kcal/mol) |
|---|---|---|
| C[C@H](/C=C\ON)[C@H](C=O)[C@@H](O)Cl | 41 ± 1 | -24 ± 1 |

C=C1CN(OC)C(C)CO1

| product | barrier (kcal/mol) | reaction energy (kcal/mol) |
|---|---|---|
| C=CCOC(=C)CNOC | 77 ± 1 | 21 ± 1 |
| CON1CC(=O)CCC1C | 83 ± 2 | -20 ± 1 |
| C=C1CN(C)C(OC)CO1 | 89 ± 1 | -23 ± 1 |
| C=C=CN(OC)C(C)CO | 90 ± 1 | 28 ± 1 |

C=C=CNN.CN(C)C(N)=O

| product | barrier (kcal/mol) | reaction energy (kcal/mol) |
|---|---|---|
| C=C(/C=N\N)C(N)(O)N(C)C | 31 ± 1 | -14 ± 1 |
| C#C[C@H](NN)[C@@](N)(O)N(C)C | 52 ± 1 | 15 ± 1 |